Computed reactions and their energies (gas phase, no zero-point energy; products apart; closed-shell steps only; from a machine-learned potential)

From CN(C)CSSCCl
* CN(C)CS(=S)CCl, ΔE = 67 ± 2 kJ/mol  ([1,2] shift of a group)
* CN(C)CSCSCl, ΔE = 37 ± 2 kJ/mol
* CN(C)C=S.SCCl, ΔE = 44 ± 2 kJ/mol
* CN(C)CS.S=CCl, ΔE = 114 ± 2 kJ/mol

From CC(=O)NCSSCC1CCC1
* C=CCCCSSCNC(C)=O, ΔE = -12 ± 4 kJ/mol
* C=C(CC)CSSCNC(C)=O, ΔE = -22 ± 4 kJ/mol
* C.O=C=NCSSCC1CCC1, ΔE = 71 ± 4 kJ/mol  (loss of methane)

From N#CCSSCc1ccc(Cl)cc1
* N#CC=S.SCc1ccc(Cl)cc1, ΔE = 145 ± 4 kJ/mol

From NCCSSCC1CO1
* C=CSSCC1CO1.N, ΔE = 64 ± 3 kJ/mol  (loss of ammonia)
* [CH2-]/[O+]=C\CSSCCN, ΔE = 182 ± 3 kJ/mol  (ring opening)
* CC(=O)CSSCCN, ΔE = -122 ± 3 kJ/mol
* NCCSSCCC=O, ΔE = -91 ± 3 kJ/mol

From O=C(O)CCSSCS
* CSS(=S)CCC(=O)O, ΔE = 35 ± 3 kJ/mol
* O=C(O)CCS.S=CS, ΔE = 89 ± 3 kJ/mol
* O=C(O)CC=S.SCS, ΔE = 129 ± 3 kJ/mol
* CCSSCS.O=C=O, ΔE = -22 ± 3 kJ/mol  (loss of carbon dioxide)
* OC(O)=CCSSCS, ΔE = 99 ± 3 kJ/mol  ([1,3] hydrogen shift)
* O.O=C=CCSSCS, ΔE = 162 ± 3 kJ/mol  (loss of water)

From OCCSSCCO
* C=CSSCCO.O, ΔE = 63 ± 2 kJ/mol  (loss of water)
* C=O.[CH2-][SH+]SCCO, ΔE = 314 ± 2 kJ/mol  (loss of formaldehyde)
* OCC=S.OCCS, ΔE = 117 ± 2 kJ/mol
* O=CCSSCCO.[H][H], ΔE = 113 ± 2 kJ/mol  (loss of hydrogen)

From COC(=O)CSSCOC(F)(F)F
* COC(=O)CSCSOC(F)(F)F, ΔE = 53 ± 4 kJ/mol
* COC(=O)C=S.FC(F)(F)OCS, ΔE = 128 ± 4 kJ/mol
* COC(=O)CS.FC(F)(F)OC=S, ΔE = 94 ± 4 kJ/mol
* CO/C(O)=C/SSCOC(F)(F)F, ΔE = 77 ± 4 kJ/mol  ([1,3] hydrogen shift)
* C=O.O[C]CSSCOC(F)(F)F, ΔE = 346 ± 4 kJ/mol  (loss of formaldehyde)

From C#CCCSSCC(F)F
* C#CCCSS/C=C/F.F, ΔE = 91 ± 3 kJ/mol  (loss of hydrogen fluoride)
* C#CCCS.FC(F)C=S, ΔE = 137 ± 3 kJ/mol
* C#CCCSS/C=C\F.F, ΔE = 90 ± 3 kJ/mol  (loss of hydrogen fluoride)
* C#CCC=S.FC(F)CS, ΔE = 121 ± 3 kJ/mol
* C#CCCSSC(F)CF, ΔE = 41 ± 3 kJ/mol

From CSSCC(=O)O
* CS.O=C(O)C=S, ΔE = 132 ± 2 kJ/mol  (loss of methanethiol)
* CSSC=C(O)O, ΔE = 77 ± 2 kJ/mol  ([1,3] hydrogen shift)
* C=S.CSC(=O)O, ΔE = 121 ± 2 kJ/mol
* C=S.O=C(O)CS, ΔE = 137 ± 2 kJ/mol
* CSSC=C=O.O, ΔE = 143 ± 2 kJ/mol  (loss of water)
* CSSC.O=C=O, ΔE = -28 ± 2 kJ/mol  (loss of carbon dioxide)
* O.O=C1CSSC1, ΔE = 69 ± 2 kJ/mol  (loss of water)
* OC1(O)CSSC1, ΔE = 40 ± 2 kJ/mol

From O=CCSSCCc1ccccc1
* O=CCS.S=CCc1ccccc1, ΔE = 119 ± 4 kJ/mol

From N#CCCSSCOc1ccccc1
* C=S.N#CCCSOc1ccccc1, ΔE = 179 ± 4 kJ/mol
* [C]1CCSSC(Oc2ccccc2)N1, ΔE = 188 ± 4 kJ/mol
* N#CCCSSC=O.c1ccccc1, ΔE = 20 ± 4 kJ/mol

From CSCSSCN(C)C
* CSSCSCN(C)C, ΔE = 3 ± 3 kJ/mol
* C=[N+](C)C[S-].CSCS, ΔE = 206 ± 3 kJ/mol